Lowest calculated barriers found (gas phase, electronic energies; products apart; from a machine-learned potential, ±0.5 kcal/mol)

reaction, barrier, reaction energy (kcal/mol)
BC(CF)C(C)C>>BF.C=CC(C)C,15,-22
BC(CF)C(C)C>>C[C@H]1CB[C@@H]1CF.[H][H],42,31
BC(CF)C(C)C>>BC(=C)C(C)C.F,51,7